[1,3] hydrogen shift, calculated barrier and reaction energy (electronic energies, gas phase; closed-shell steps only; ±0.6 kcal/mol)

(barrier, reaction energy; kcal/mol)
- NC(S)C(=O)C=C=S → [NH3+]C([S-])C(=O)C=C=S: 29, 16
- C/C(=C\OC#CNO)NN → C/C(COC#CNO)=N\N: 53, -12
- CC(=N)CN(C)CN → C=C(N)CN(C)CN: 67, 3
- C[C@H]1C(N(C)C)[C@@H]1C → C[C-]1[C@H]([NH+](C)C)[C@@H]1C: 71, 66
- SC1NC=CO1 → [S-]C1[NH2+]C=CO1: 30, 21
- C=CCC(Cl)N(N)SCC → C=CC[C-](Cl)N([NH3+])SCC: 72, 70
- C=C/C=N\C(=O)PN → C=C/C=N\C(O)=P/N: 49, 12
- O=C(F)CC#CO → OC#C/C=C(/O)F: 74, 20
- C=C[SiH2]CC(=O)CC → C=C[SiH2]C/C(O)=C\C: 69, 13
- C=COCO/C=C/C(N)=O → C=COCO/C=C/C(=N)O: 49, 15